Calculated barriers (gas phase, no zero-point energy; ±0.7 kcal/mol)

C[C@@]1(F)CC[C@@H](Cl)[C@@H](S)O1

| product | barrier (kcal/mol) |
|---|---|
| C[C@@](O)(F)CC[C@@H](Cl)C=S | 47.0 |
| C[C@@]1(F)C[C@@H](Cl)C[C@@H](S)O1 | 75.7 |
| C=C(F)CC[C@@H](Cl)[C@H](O)S | 77.8 |
| C[C@H]1O[C@H](S)[C@H](Cl)C[C@H]1F | 82.4 |
| C/C(F)=C/C[C@@H](Cl)[C@H](O)S | 87.8 |
| C[C@@]1(F)CC[C@](S)(Cl)CO1 | 93.4 |